Calculated reaction energies (electronic energies, gas phase; relative to separate molecules; ±0.8 kcal/mol)

reactant: N#CCO[CH:1]=[O:2].N[C:3]1=C[CH2:4]O1
product: N#CCO[CH2:1][O:2][C:3]1(N)C=[CH:4]O1
bonds: broken C4–H5; formed C1–H5, O2–C3
reaction energy: +4.1 kcal/mol

reactant: C1=C([NH2:3])OC1.O=COC[C:2]#[N:1]
product: O=COC[C:2](=[NH:1])[NH:3]C1=CCO1
bonds: broken N3–H4; formed N1–H4, C2–N3
reaction energy: -15.8 kcal/mol

reactant: C1OC([NH2:3])=[CH:4]1.N#CCO[CH:1]=[O:2]
product: N#CCO[CH2:1][O:2][CH:4]1COC1=[NH:3]
bonds: broken N3–H5; formed C1–H5, O2–C4
reaction energy: -8.1 kcal/mol